Dissociation: 9 computed examples (gas phase, electronic energies; products in contact; from a machine-learned potential)

(barrier, reaction energy; eV)
CSC1=CC([O-])(F)C=CC1=O>>CSC1=CC(=O)C=CC1=O.[F-]  0.71 ± 0.03  +0.49 ± 0.03
C/C(N)=C(\O)SCN>>C/C(N)=C(\O)[S-].C=[NH2+]  1.91 ± 0.09  +1.78 ± 0.09
NC1=C(C(N)Cl)C1>>NC1=C(C=[NH2+])C1.[Cl-]  0.25 ± 0.02  -0.09 ± 0.02
C=[O+]Cc1ccc(Cl)cc1>>C=O.[CH2+]c1ccc(Cl)cc1  0.28 ± 0.03  +0.25 ± 0.03
CNC(C)(Cl)N[SiH3]>>CN/C(C)=[NH+]\[SiH3].[Cl-]  0.41 ± 0.02  -0.03 ± 0.02
C=C(C=O)C(N)(Cl)CS>>C=C(C=O)C(=[NH2+])CS.[Cl-]  1.05 ± 0.03  +0.53 ± 0.03
CC/C(C)=C(/C)C(N)Cl>>CC/C(C)=C(/C)C=[NH2+].[Cl-]  0.65 ± 0.03  +0.27 ± 0.03
C[C@H](SS)[C@@H](N)Cl>>CC(C=[NH2+])SS.[Cl-]  0.87 ± 0.02  +0.49 ± 0.02
CC[C@H]1C(=O)O[C@@H]1ON=S>>CC[C@H]1C(=O)O[C@@H]1[O-].N#[S+]  1.40 ± 0.09  +1.38 ± 0.09